[R]c1ccco1 with dimethylborane (addition): calculated barriers for 8 substituents R (gas phase, no zero-point energy; relative to separate molecules; lowest routes found; machine-learned potential, ±0.03 eV)

R = difluoromethyl: CBC.FC(F)c1ccco1 → CB(C)[C@@H]1C=C[C@@H](C(F)F)O1

| R | barrier (eV) | reaction energy (eV) |
|---|---|---|
| chloromethyl | 1.25 | -0.56 |
| isopropenyl | 1.25 | -0.31 |
| difluoromethyl | 1.32 | -0.65 |
| dihydroxyboryl | 1.62 | -0.12 |
| hydroxy | 0.84 | -0.75 |
| cyclobutyl | 1.18 | -0.42 |
| fluoromethyl | 1.27 | -0.52 |
| cyano | 1.48 | -0.44 |